Easiest reactions found, calculated (gas phase, electronic energies; products apart; closed-shell steps only; from a machine-learned potential, ±4 kJ/mol)

{
 "reactant": "N#CCCC(=O)Oc1ccccc1",
 "reactions_kj_mol": [
  {
   "product": "N#CCCC(=O)O.c1ccccc#1",
   "reaction_energy": 312,
   "barrier": 321
  }
 ]
}